Calculated reaction energies (gas phase, no zero-point energy; products apart; closed-shell steps only)

From CCC/N=N/COCC

| product | reaction energy (kcal/mol) | kind |
|---|---|---|
| C=NNCCC.CC=O | 6.6 ± 0.6 | loss of acetaldehyde |

* * *

From CSCCCBr

| product | reaction energy (kcal/mol) | kind |
|---|---|---|
| Br.C=CCSC | 20.8 ± 0.5 | loss of hydrogen bromide |
| CCCSCBr | 1.6 ± 0.4 |  |
| C=CCBr.CS | 24.4 ± 0.4 | loss of methanethiol |

* * *

From CC1=C(N)C(=S)COC1O

| product | reaction energy (kcal/mol) | kind |
|---|---|---|
| CC1=C(N)[C@@H]2S[C@@H]2O[C@@H]1O | 5.6 ± 0.7 |  |
| C/C(C=O)=C(\N)C(=S)CO | 10.1 ± 0.7 |  |
| CC1=COCC(SO)=C1N | 15.9 ± 0.7 | [1,5] shift of a group |
| C[C@@H]1C(=[NH2+])C(=S)CO[C@H]1[O-] | 51.9 ± 2.1 | [1,3] hydrogen shift |
| C[C@@]12O[C@@H]1OCC(=S)[C@H]2N | 24.0 ± 0.7 |  |

* * *

From C=C[C@@H](CF)C[C@@H](N)C=C

| product | reaction energy (kcal/mol) | kind |
|---|---|---|
| C=C[C@H]1C[C@H](CF)[C@H](C)N1 | -12.6 ± 0.7 |  |
| C=C[C@@H](CF)C[C@H]1N[C@H]1C | 9.3 ± 0.7 |  |

* * *

From C[C@@]1([C@@H](N)O)NC=C1N[SiH3]

| product | reaction energy (kcal/mol) | kind |
|---|---|---|
| C/C(=C(\C=N)N[SiH3])C(N)O | -11.0 ± 0.7 | ring opening |
| C/C(=C(/C=N)N[SiH3])C(N)O | -15.9 ± 0.7 | ring opening |
| CC1=C(N[SiH3])CN1.NC=O | 6.4 ± 0.7 |  |
| CC1=C(N[SiH3])CN1.N=CO | 17.2 ± 0.7 |  |
| C[C@H](NC=C=N[SiH3])[C@@H](N)O | 6.5 ± 0.7 |  |

* * *

From CCC(O)(CO)CO

| product | reaction energy (kcal/mol) | kind |
|---|---|---|
| CC=C(CO)CO.O | 18.7 ± 0.3 | loss of water |
| CC/C(=C/O)CO.O | 16.5 ± 0.3 | loss of water |
| CCCC(=O)CO.O | 0.5 ± 0.3 | loss of water |
| CC.O=C(CO)CO | 12.8 ± 0.3 | loss of ethane |
| CCC(O)(C=O)CO.[H][H] | 24.9 ± 0.3 | loss of hydrogen |
| CCC(=O)CO.CO | 14.8 ± 0.3 | loss of methanol |
| C=O.CCC(O)CO | 24.4 ± 0.3 | loss of formaldehyde |